Loss of hydrogen bromide, calculated (electronic energies, gas phase; products apart; closed-shell steps only; from a machine-learned potential)

(barrier, reaction energy; kcal/mol)
Cl[C@@H]1CCN[C@H]1Br → Br.ClC1=CNCC1: 27.7 ± 0.5, 24.5 ± 0.6
C=C=C=C(N)Br → Br.C=C=C=C=N: 35.0 ± 0.6, 20.9 ± 0.5
C/C(S)=C(\Br)CF → Br.CC(S)=C=CF: 70.7 ± 0.6, 32.7 ± 0.5
CN(N)[C@@H]1C(=N)S[C@H]1CBr → Br.C=C1SC(=N)C1N(C)N: 65.4 ± 0.7, 24.4 ± 0.7
C[C@@H]1N[C@@](N)(Br)[C@H](C)O1 → Br.C[C@@H]1N=C(N)[C@H](C)O1: 51.2 ± 0.6, 5.7 ± 0.7
ClOPCBr → Br.C=POCl: 57.7 ± 2.0, 17.5 ± 0.4
CC[C@@H]1O[C@@H]1C(=S)Br → Br.CCC1OC1=C=S: 50.2 ± 0.6, 38.5 ± 0.6
C=C(O)C(=C)Br → Br.C#CC(=C)O: 61.6 ± 0.4, 33.7 ± 0.5
COC(OC)C(C)(C)Br → Br.COC(OC)=C(C)C: 53.5 ± 0.6, 21.5 ± 0.7
CC(Br)/C=N/C[SiH2]Cl → Br.C=C/C=N/C[SiH2]Cl: 53.5 ± 0.6, 19.7 ± 0.6